Computed reactions and their energies (gas phase, electronic energies; products apart; ±0.6 kcal/mol)

reactant: NC(=O)C1(O)CCC1=S
product: N=C=O.OC1=C(S)CC1
reaction energy: 21.4 kcal/mol

reactant: NC(=O)C1(O)CCC1=S
product: N=C(O)C1(O)CCC1=S
reaction energy: 17.4 kcal/mol

reactant: NC(=O)C1(O)CCC1=S
product: N.O=C1CCC1=S.[C-]#[O+]
reaction energy: 32.9 kcal/mol

reactant: NC(=O)C1(O)CCC1=S
product: CCC(=S)C(=O)C(N)=O
reaction energy: -6.2 kcal/mol